Computed reactions and their energies (gas phase, electronic energies; reactants and products apart)

reactant: CS/C=C(/C)[OH:1].Nn1ooo[c:2](=[O:3])o1
product: CS/C=C(/C)[O:1][C:2]1([OH:3])OOON(N)O1
bonds: broken O1–H4; formed O1–C2, H4–O3
reaction energy: 0 ± 1 kcal/mol

* * *

reactant: C=C(C)C(=[O:1])[N:2](CC)[S:3][NH2:4]
product: C=C(C)/C([OH:1])=[N:2]/CC.[S:3]=[NH:4]
bonds: broken N2–S3, N4–H5; formed O1–H5
reaction energy: 46 ± 2 kcal/mol

reactant: C=C(C)C(=O)[N:1](CC)[S:2][NH2:3]
product: C=C(C)C(=O)[NH:1]CC.[S:2]=[NH:3]
bonds: broken N1–S2, N3–H4; formed N1–H4
reaction energy: 32 ± 2 kcal/mol

reactant: C=C(C)C(=[O:1])[N:2](SN)[CH2:3][CH3:4]
product: C=C(C)/C([OH:1])=[N:2]\SN.[CH2:3]=[CH2:4]
bonds: broken N2–C3, C4–H5; formed O1–H5
reaction energy: 33 ± 1 kcal/mol

reactant: CCN(S[NH2:3])C(=O)[C:2](C)=[CH2:1]
product: CCN1S[NH:3][CH2:1][CH:2](C)C1=O
bonds: broken N3–H4; formed C1–N3, C2–H4
reaction energy: -11 ± 1 kcal/mol

reactant: C=C(C)C(=O)[N:1](SN)[CH2:2][CH3:3]
product: C=C(C)C(=O)[NH:1]SN.[CH2:2]=[CH2:3]
bonds: broken N1–C2, C3–H4; formed N1–H4
reaction energy: 21 ± 1 kcal/mol

* * *

reactant: C(=[O+]/c1cccc[cH:2]1)/[OH:1]
product: C1=C/C(=[O+]/C=[O:1])[CH2:2]C=C1
bonds: broken O1–H3; formed C2–H3
reaction energy: 9 ± 1 kcal/mol

* * *

reactant: BC(O)[C:1]#[CH:2].Cl[CH:5]1N[S:4]C1=[S:3]
product: BC(O)[C:1](=[CH2:2])[S:3][C-]1[S+:4]2N[C:5]12Cl
bonds: broken C5–H6; formed C1–S3, C2–H6, S4–C5
reaction energy: -33 ± 1 kcal/mol

reactant: BC(O)[C:1]#[CH:2].S=[C:3]1C(Cl)N[S:4]1
product: B[C@H](O)[C:1]1=[CH:2][C:3](=S)[C@H](Cl)N[S:4]1
bonds: broken C3–S4; formed C1–S4, C2–C3
reaction energy: -62 ± 1 kcal/mol